Calculated reactions, lowest barriers found (gas phase, no zero-point energy; relative to separate molecules; products apart, ions in contact; closed-shell steps only; from a machine-learned potential)

CP(CO)C(=O)C(C)(C)S
- CP(CO)C1(O)SC1(C)C: ΔE 6.4 ± 0.7 kcal/mol, barrier 34.3 ± 0.7 kcal/mol
- C/P=C(\O)C(C)(C)S.C=O: ΔE 29.8 ± 0.7 kcal/mol, barrier 36.2 ± 0.7 kcal/mol
- CC1(C)SC1=O.CPCO: ΔE 26.0 ± 0.7 kcal/mol, barrier 57.2 ± 0.7 kcal/mol
- CC(C)=S.CP(C=O)CO: ΔE 27.0 ± 0.7 kcal/mol, barrier 64.9 ± 0.7 kcal/mol
- CC(C)S.CP1COC1=O: ΔE 10.4 ± 0.7 kcal/mol, barrier 77.9 ± 0.7 kcal/mol
- CC1(C)S[PH](C)(CO)C1=O: ΔE 9.8 ± 0.7 kcal/mol, barrier 81.2 ± 0.8 kcal/mol


C=CCP(C)(C)=O
- C=CC=P(C)(C)O: ΔE 31.4 ± 0.5 kcal/mol, barrier 54.7 ± 0.5 kcal/mol
- C=CCP(=C)(C)O: ΔE 36.6 ± 0.5 kcal/mol, barrier 58.7 ± 0.5 kcal/mol
- C=CC.C=[P+](C)[O-]: ΔE 44.8 ± 0.5 kcal/mol, barrier 60.5 ± 0.5 kcal/mol
- CP1(C)(O)C=CC1: ΔE 44.2 ± 0.5 kcal/mol, barrier 61.1 ± 0.5 kcal/mol
- C=C1CP1(C)(C)O: ΔE 67.8 ± 0.5 kcal/mol, barrier 69.9 ± 0.5 kcal/mol
- C[PH]1(C)C=CCO1: ΔE 44.2 ± 0.5 kcal/mol, barrier 95.0 ± 0.5 kcal/mol


CCOC(=C=O)OCC
- C=C.CCOC(=O)C=O: ΔE -23.2 ± 0.4 kcal/mol, barrier 31.2 ± 0.4 kcal/mol
- CCO[C@]1(C=O)O[C@H]1C: ΔE -17.0 ± 0.4 kcal/mol, barrier 32.0 ± 0.4 kcal/mol
- CC=O.CCOC#CO: ΔE 31.6 ± 0.4 kcal/mol, barrier 63.0 ± 0.4 kcal/mol


C=C(N=O)OC.OCC(Cl)SO
- CO/C(CC(Cl)(CO)SO)=N/O: ΔE -44.1 ± 0.8 kcal/mol, barrier 34.7 ± 0.9 kcal/mol
- CO/C(C[C@H](O)[C@H](Cl)SO)=N/O: ΔE -44.8 ± 0.8 kcal/mol, barrier 36.8 ± 0.8 kcal/mol
- C=C([N-]O)OC.OC/C(Cl)=[S+]/O: ΔE 29.1 ± 2.2 kcal/mol, barrier 44.5 ± 2.2 kcal/mol
- CO[C@](C)(N=O)OS[C@@H](Cl)CO: ΔE -16.2 ± 0.8 kcal/mol, barrier 47.3 ± 0.8 kcal/mol
- CO[C@](C)(N=O)OC[C@H](Cl)SO: ΔE -15.6 ± 0.9 kcal/mol, barrier 50.9 ± 0.8 kcal/mol
- CO[C@H](COC[C@@H](Cl)SO)N=O: ΔE -7.9 ± 0.8 kcal/mol, barrier 56.8 ± 0.9 kcal/mol
- CO[C@H](C[C@@](Cl)(CO)SO)N=O: ΔE -19.7 ± 0.8 kcal/mol, barrier 76.7 ± 0.9 kcal/mol


CC(C)(C=N)C1=C(Br)N1
- CC(C)(C=N)C(Br)=C=N: ΔE -45.7 ± 0.6 kcal/mol, barrier 14.7 ± 0.6 kcal/mol
- C#N.CC(C)=C1NC1Br: ΔE -22.3 ± 0.6 kcal/mol, barrier 29.0 ± 0.6 kcal/mol
- CC(C)(C=[NH2+])C1=C(Br)[N-]1: ΔE 20.4 ± 0.6 kcal/mol, barrier 34.8 ± 0.6 kcal/mol
- CC(C)(C=N)C1N=C1Br: ΔE -32.9 ± 0.6 kcal/mol, barrier 73.2 ± 2.1 kcal/mol


CC(/C=C\Cl)CCO
- C[C@H]1CCO[C@H]1CCl: ΔE -8.9 ± 0.6 kcal/mol, barrier 59.8 ± 0.6 kcal/mol
- C=O.CC(C)/C=C\Cl: ΔE 19.7 ± 0.6 kcal/mol, barrier 94.8 ± 0.6 kcal/mol


C/N=C(\O)[C@H](N)[C@@H](C)C=O
- C[C@@H]1[C@@H](N)C(=O)N(C)[C@H]1O: ΔE -25.5 ± 0.7 kcal/mol, barrier 33.5 ± 0.7 kcal/mol
- CN[C@@]1(O)OC=C(C)[C@H]1N: ΔE 2.5 ± 0.7 kcal/mol, barrier 38.6 ± 0.7 kcal/mol
- C/N=C1\O[C@H](O)[C@H](C)[C@H]1N: ΔE -7.9 ± 0.7 kcal/mol, barrier 41.4 ± 0.7 kcal/mol
- CN=C=C(N)C(C)C=O.O: ΔE 34.5 ± 0.7 kcal/mol, barrier 77.1 ± 0.7 kcal/mol
- CCC(N)/C(=N/C)OC=O: ΔE -2.5 ± 0.7 kcal/mol, barrier 83.9 ± 0.7 kcal/mol


CP(C)(=O)Cc1ccc(C#N)cc1
- CP(C)(O)=Cc1ccc(C#N)cc1: ΔE 29.2 ± 0.9 kcal/mol, barrier 55.3 ± 0.9 kcal/mol
- CP(C)(=O)[C@@H]1[C@H]2C=C(C#N)C=C[C@H]21: ΔE 34.3 ± 0.9 kcal/mol, barrier 82.6 ± 2.2 kcal/mol